Isomers by computed energy, kJ/mol (electronic energies, gas phase; best shapes found; from a machine-learned potential, ±2 kJ/mol)

| isomer | energy |
|---|---|
| C/C(=C/C=O)SN | 0 |
| C[C-](/C=C\O)[S+]=N | 60 |
| CC(=C=CO)SN | 93 |